Isomers, calculated energies in kJ/mol (electronic energies, gas phase; best shapes found; machine-learned potential, ±2 kJ/mol)

isomer,energy
CC1POC=C1Cl,0
C[C@@H]1P[C@@]1(Cl)C=O,59
C/C(P)=C(\Cl)C=O,62
CC(=P)/C(Cl)=C\O,90